Computed reactions, easiest found (gas phase, no zero-point energy; products apart; from a machine-learned potential, ±2 kJ/mol)

**O/C=C(/O)NC1CO1**
1. O/C=C(O)\N=C\CO; Ea = 168 kJ/mol   reaction energy -76 kJ/mol
2. NC1CO1.O=C=CO; Ea = 176 kJ/mol   reaction energy +116 kJ/mol
3. N=C(O)C(O)CC=O; Ea = 186 kJ/mol   reaction energy -179 kJ/mol
4. O/C=C(O)\N=C/CO; Ea = 242 kJ/mol   reaction energy -54 kJ/mol

---

**CC1(S)SC1=S**
1. CC(=S)C(=S)S; Ea = 58 kJ/mol   reaction energy -27 kJ/mol